Calculated reactions (gas phase, electronic energies; products apart; closed-shell steps only)

CC(=O)O[c:2]1ccc(C=O)[nH:1]1 → CC(=O)O[CH:2]1C=CC(C=O)=[N:1]1 ([1,5] hydrogen shift): broken N1–H3; formed C2–H3; barrier 56.6 ± 0.8 kcal/mol; energy change 21.5 ± 0.8 kcal/mol

O=Cc1c[cH:1]c([O:2][C:3](=O)[CH3:4])[nH]1 → O=CC1=C[CH2:1]C(=[O:2])N1.O=[C:3]=[CH2:4] (loss of ketene): broken O2–C3, C4–H5; formed C1–H5; barrier 64.9 ± 0.8 kcal/mol; energy change 32.6 ± 0.8 kcal/mol

CC(=O)Oc1cc[c:1]([CH:2]=O)[nH]1 → CC(=O)Oc1cc[cH:1][nH]1.[O+]#[C-:2] (loss of carbon monoxide): broken C1–C2, C2–H3; formed C1–H3; barrier 99.0 ± 0.8 kcal/mol; energy change 8.7 ± 0.8 kcal/mol

Nc1ccc(-c2ccc([OH:2])[nH:1]2)cc1 → Nc1ccc(C2=CC=C([O-:2])[NH2+:1]2)cc1 ([1,3] hydrogen shift): broken O2–H3; formed N1–H3; barrier 63.9 ± 0.9 kcal/mol; energy change 26.5 ± 0.9 kcal/mol

c1cc([CH:1]2[CH2:2][CH2:3]2)[nH]c1C1CC1 → c1cc(/[CH:1]=[CH:3]/[CH3:2])[nH]c1C1CC1 (rearrangement): broken C1–C2, C3–H4; formed C2–H4; barrier 63.1 ± 2.1 kcal/mol; energy change -11.0 ± 0.8 kcal/mol

c1c(C2CC2)[nH:3][c:2](C2CC2)[cH:1]1 → C(C(C1CC1)=[NH:3])=[C:1]=[CH:2]C1CC1 (rearrangement): broken C1–H4, C2–N3; formed C2–H4; barrier 104.0 ± 0.8 kcal/mol; energy change 40.6 ± 0.8 kcal/mol